Isomers, calculated energies in kcal/mol (gas phase, electronic energies; best shapes found; machine-learned potential)

C/N=C/CCS < CN/C=C\CS < CNCC1CS1
0.0, 4.4 ± 0.4, 5.4 ± 0.4

CC1(C)CCC(=O)C1 < CC1(C)CC=C(O)C1 < CC(C)(C)/C=C/C=O < CC(C)(C)CC=C=O < CCC(C)(C)C=C=O < CC(C)(C)C1CC1=O < CC(C)(C)C1C=C1O
0.0, 11.6 ± 0.3, 18.6 ± 0.3, 21.8 ± 0.3, 22.4 ± 0.3, 40.9 ± 0.3, 62.6 ± 0.3

NCC(=O)C(=O)c1ccncc1 < O=C1CN[C@H]2C=NC=C[C@@H]2C1=O < O=C1CNC2CC(=CC=N2)C1=O
0.0, 25.5 ± 0.8, 34.5 ± 0.8

COC(=C=O)Cc1cccs1 < CO[C@]12C[C@@]13C=C[C@@H](S3)C2=O < C=C1SC=CC1OC#COC
0.0, 40.1 ± 0.8, 59.7 ± 0.8

N#Cc1ccc(C2CSC2=O)cc1 < N#Cc1ccc(C(=C=O)CS)cc1 < N#Cc1ccc(C(C#[O+])C[S-])cc1
0.0, 16.1 ± 0.9, 56.0 ± 2.3

N#CC1(CS)[SiH2]CCC=C1Br < N=C1SCC12[SiH2]CCC=C2Br < N=C1[C@@]2(Br)C=CC[SiH2][C@@]12CS
0.0, 4.5 ± 0.8, 32.3 ± 0.8